Lowest calculated barriers found (gas phase, no zero-point energy; reactants and products apart; closed-shell steps only; from a machine-learned potential)

C#C[B-](=C)C#[O+].C1=C2SSNB12
- C#C[B-](=C)C(=[OH+])N1SSC2=CB21: Ea = 42.3 ± 0.9 kcal/mol, reaction energy -8.9 ± 0.8 kcal/mol  (addition)

C#C/C(CC)=C(\N)C(C)=O
- C=C=C(CC)C(=N)C(C)=O: Ea = 45.2 ± 0.7 kcal/mol, reaction energy 1.2 ± 0.7 kcal/mol  ([1,5] hydrogen shift)
- C#C/C(CC)=C1\NC1(C)O: Ea = 56.9 ± 0.7 kcal/mol, reaction energy 34.2 ± 0.7 kcal/mol
- C=C.C=C=C=C(N)C(C)=O: Ea = 67.1 ± 0.8 kcal/mol, reaction energy 32.0 ± 0.7 kcal/mol  (loss of ethylene)

CC(=O)C[C@@H]1C[C@H]1/C=C/N(C)C
- C=C(/C=C\CN(C)C)CC(C)=O: Ea = 57.8 ± 0.8 kcal/mol, reaction energy -1.2 ± 0.8 kcal/mol
- C=C=O.C[C@@H]1C[C@H]1/C=C/N(C)C: Ea = 90.6 ± 0.8 kcal/mol, reaction energy 28.6 ± 0.8 kcal/mol  (loss of ketene)

CC1=C(S)C=NC(=C=C=O)C1
- Cc1cc(C=C=O)ncc1S: Ea = 43.9 ± 0.8 kcal/mol, reaction energy -44.1 ± 0.8 kcal/mol  ([1,3] hydrogen shift)
- C[C@@]12C[C@]1(C=C=O)N=CC2=S: Ea = 49.0 ± 0.8 kcal/mol, reaction energy -4.0 ± 0.8 kcal/mol
- CC1=CC(=C=C=O)NC=C1S: Ea = 52.3 ± 0.8 kcal/mol, reaction energy -24.1 ± 0.8 kcal/mol  ([1,5] hydrogen shift)
- CC1CC(=C=C=O)N=CC1=S: Ea = 52.6 ± 0.8 kcal/mol, reaction energy 0.6 ± 0.8 kcal/mol
- C=C1CC(C=C=O)=NC=C1S: Ea = 58.9 ± 0.8 kcal/mol, reaction energy -16.4 ± 0.8 kcal/mol  ([1,7] hydrogen shift)

C=C=NB=O.C[C@@H](P)[C@@H]1NO1
- C=C=NB(O)C[C@@H](P)[C@@H]1NO1: Ea = 47.5 ± 0.8 kcal/mol, reaction energy -22.1 ± 0.8 kcal/mol  (addition)

N#CC[C@@H]1C[C@H]1/C=C/C(F)F
- N#C/C=C\C/C=C/CC(F)F: Ea = 57.1 ± 0.8 kcal/mol, reaction energy -7.8 ± 0.8 kcal/mol

C[C@@H]1C[C@@H](O)CSN1
- CC1CC=CSN1.O: Ea = 74.3 ± 0.6 kcal/mol, reaction energy 13.5 ± 0.6 kcal/mol  (loss of water)
- CC1C=CCSN1.O: Ea = 77.1 ± 0.6 kcal/mol, reaction energy 16.2 ± 0.6 kcal/mol  (loss of water)
- C=CCC(O)CSN: Ea = 78.7 ± 0.6 kcal/mol, reaction energy 17.6 ± 0.6 kcal/mol
- CC(C)NSCC=O: Ea = 96.2 ± 0.6 kcal/mol, reaction energy 12.4 ± 0.6 kcal/mol

CC(=O)O/C=C/[C@@H]1C[C@@H]1C=O
- CC(=O)OC=C=CC/C=C\O: Ea = 59.5 ± 2.0 kcal/mol, reaction energy 19.1 ± 0.5 kcal/mol